Easiest reactions found, calculated (gas phase, electronic energies; reactants and products apart; closed-shell steps only; machine-learned potential)

Reactant: C[C@@H](N)[C@@](C)(N)C=O
Product: C/C(N)=C\O.C=CN
Reaction energy: +1.33 ± 0.02 eV
Barrier: 2.15 ± 0.02 eV

Reactant: C[C@@H](N)[C@@](C)(N)C=O
Product: C=C(C=O)C(C)N.N
Reaction energy: +0.61 ± 0.02 eV
Barrier: 2.85 ± 0.02 eV

Reactant: C[C@@H](N)[C@@](C)(N)C=O
Product: C=CC(C)(N)C=O.N
Reaction energy: +0.75 ± 0.02 eV
Barrier: 3.09 ± 0.03 eV

Reactant: CC1CC[SiH2]OC1=C=O
Product: C[C@@H]1CC[Si@H]2O[C@@]12C=O
Reaction energy: +0.23 ± 0.03 eV
Barrier: 1.79 ± 0.03 eV

Reactant: CC1CC[SiH2]OC1=C=O
Product: CC1CC[SiH2]C(=O)C1=O
Reaction energy: +0.51 ± 0.03 eV
Barrier: 2.31 ± 0.03 eV

Reactant: CC1CC[SiH2]OC1=C=O
Product: C=CCC[SiH2]OC#CO
Reaction energy: +2.34 ± 0.03 eV
Barrier: 3.12 ± 0.03 eV

Reactant: CC1CC[SiH2]OC1=C=O
Product: CC1CC[SiH-]OC1=C=[OH+]
Reaction energy: +2.96 ± 0.09 eV
Barrier: 3.31 ± 0.09 eV

Reactant: CC1CC[SiH2]OC1=C=O
Product: OC1=C2O[SiH2]CCC2C1
Reaction energy: +0.11 ± 0.03 eV
Barrier: 3.48 ± 0.03 eV

Reactant: C=C=CC.C[C@@H]1C(=N)[C@@H]1C
Product: C#C[C@@H](C)[C@@]1(N)[C@H](C)[C@@H]1C
Reaction energy: -1.40 ± 0.03 eV
Barrier: 1.27 ± 0.03 eV

Reactant: C=C=CC.C[C@@H]1C(=N)[C@@H]1C
Product: C=C[C@@H](C)NC1=C(C)[C@H]1C
Reaction energy: -0.83 ± 0.03 eV
Barrier: 1.99 ± 0.03 eV

Reactant: CN=C=C(C)C(C)(Cl)CN
Product: C/N=C\C(C)=C(\C)Cl.C=N
Reaction energy: +0.91 ± 0.03 eV
Barrier: 2.43 ± 0.03 eV

Reactant: CN=C=C(C)C(C)(Cl)CN
Product: C/N=C/[C@@]1(C)C[C@]1(Cl)CN
Reaction energy: +0.09 ± 0.03 eV
Barrier: 2.72 ± 0.09 eV

Reactant: CN=C=C(C)C(C)(Cl)CN
Product: C=C(Cl)CN.CC#CNC
Reaction energy: +1.77 ± 0.03 eV
Barrier: 3.10 ± 0.03 eV

Reactant: CN=C=C(C)C(C)(Cl)CN
Product: C=N.CN=C=C(C)C(C)Cl
Reaction energy: +1.05 ± 0.03 eV
Barrier: 4.60 ± 0.03 eV